Computed reactions, easiest found (gas phase, no zero-point energy; products apart; closed-shell steps only)

reaction, barrier, reaction energy (kcal/mol)
CC[C@H](Cl)[C@@H]1CO1>>C/C=C/C1CO1.Cl  56.5 ± 0.5  +17.3 ± 0.5
CC[C@H](Cl)[C@@H]1CO1>>CCC(Cl)C(C)=O  63.1 ± 2.1  -27.5 ± 0.5
CC[C@H](Cl)[C@@H]1CO1>>CC/C(Cl)=C\CO  65.3 ± 0.5  -10.0 ± 0.5
CC[C@H](Cl)[C@@H]1CO1>>CC/C=C1\CO1.Cl  69.0 ± 0.5  +26.6 ± 0.5
CSN(O)C(C)CC=C=O>>C/[S+]=N\C(C)C/C=C(/[O-])O  28.9 ± 0.7  -14.8 ± 2.1
CSN(O)C(C)CC=C=O>>CSN1OC(=O)CCC1C  45.4 ± 0.7  -30.1 ± 0.7
CSN(O)C(C)CC=C=O>>CC(CC=C=O)N=O.CS  56.6 ± 2.1  +16.9 ± 0.7
CSN(O)C(C)CC=C=O>>[CH2-][S+]1C(C=O)CC(C)N1O  68.5 ± 2.1  +23.8 ± 0.7
CSN(O)C(C)CC=C=O>>C=CC=O.C=CN(O)SC  70.8 ± 0.8  +24.5 ± 0.7
C=C1/C(=N/CC)C[SiH2]C1C>>C/C=N/C1=C(C)C(C)[SiH2]C1  67.8 ± 0.7  -4.8 ± 0.7
C=C1/C(=N/CC)C[SiH2]C1C>>CC1=C(N2CC2)C[SiH2]C1C  76.6 ± 0.7  +15.8 ± 0.7
C=C1/C(=N/CC)C[SiH2]C1C>>CC/N=C1\[C@H]2[SiH2][C@@H](C)[C@@]12C  82.4 ± 2.1  +30.1 ± 0.7